Lowest calculated barriers found (electronic energies, gas phase; products apart; closed-shell steps only; machine-learned potential)

C[C@H]1CC(Br)=C([C@H](C)N)O1
  C[C@H]1C[C@@H](Br)[C@]2(N[C@H]2C)O1   Ea = 302 ± 3 kJ/mol, ΔE = 38 ± 3 kJ/mol
  C=CC[C@H](Br)C(=O)[C@H](C)N   Ea = 307 ± 3 kJ/mol, ΔE = 12 ± 3 kJ/mol
  C=CC1=C(Br)CC(C)O1.N   Ea = 317 ± 3 kJ/mol, ΔE = 58 ± 3 kJ/mol
  C/C=C1/OC(C)C=C1Br.N   Ea = 321 ± 3 kJ/mol, ΔE = 67 ± 3 kJ/mol

---

CC(=O)N(C)C(C)(O)N(C)C
  C/N=C(\C)O.CC(=O)N(C)C   Ea = 100 ± 3 kJ/mol, ΔE = 33 ± 3 kJ/mol
  CC(=O)N(C)C(C)=O.CNC   Ea = 183 ± 3 kJ/mol, ΔE = 23 ± 3 kJ/mol
  C=C(O)N(C)C(C)=O.CNC   Ea = 316 ± 3 kJ/mol, ΔE = 94 ± 3 kJ/mol
  C.CC(=O)N(C)C(=O)N(C)C   Ea = 317 ± 4 kJ/mol, ΔE = -25 ± 3 kJ/mol
  C=NC.CNC(C)=O.C[C]O   Ea = 428 ± 3 kJ/mol, ΔE = 347 ± 3 kJ/mol
  C=NC(C)(O)N(C)C.CC=O   Ea = 430 ± 3 kJ/mol, ΔE = 157 ± 3 kJ/mol

---

C=C(C=O)C(CC)CCO
  C=CO.CC/C=C(\C)C=O   Ea = 221 ± 2 kJ/mol, ΔE = 72 ± 2 kJ/mol
  CC[C@H]1CCO[C@]1(C)C=O   Ea = 251 ± 2 kJ/mol, ΔE = -36 ± 2 kJ/mol
  C=CC(CC)C(=C)C=O.O   Ea = 291 ± 2 kJ/mol, ΔE = 54 ± 2 kJ/mol
  CC[C@H]1[C@H](CO)[C@@]1(C)C=O   Ea = 326 ± 9 kJ/mol, ΔE = 23 ± 2 kJ/mol
  C=C(C=O)C(C)CC.C=O   Ea = 394 ± 2 kJ/mol, ΔE = 78 ± 2 kJ/mol
  C=C1OCCC1CC.C=O   Ea = 441 ± 2 kJ/mol, ΔE = 76 ± 2 kJ/mol